Lowest calculated barriers found (gas phase, electronic energies; products apart; closed-shell steps only)

{
  "reactant": "C=C(C)C(C)[SiH2]CCC",
  "reactions_kcal_mol": [
    {
      "product": "C[C@@H]1C[SiH2][C@H](C)[C@H](C)C1",
      "barrier": 101.9,
      "reaction_energy": -17.3,
      "error": 0.8
    },
    {
      "product": "C=C(C)[SiH2]C(C)CCC",
      "barrier": 106.8,
      "reaction_energy": 2.7,
      "error": 2.1
    },
    {
      "product": "C.C#CC(C)[SiH2]CCC",
      "barrier": 119.8,
      "reaction_energy": 33.2,
      "error": 0.6,
      "type": "loss of methane"
    }
  ]
}